Calculated reaction energies (gas phase, no zero-point energy; products in contact; from a machine-learned potential, ±1.5 kJ/mol)

From N#CCC[NH3+]

| product | reaction energy (kJ/mol) |
|---|---|
| [NH+]#CCCN | 71 |
| N#CCC=[NH2+].[H][H] | 144 |